Lowest calculated barriers found (gas phase, electronic energies; products apart; closed-shell steps only)

Reactions of CCC[SiH2]/C=C(\C)CC

| product | barrier (kcal/mol) | reaction energy (kcal/mol) | kind |
|---|---|---|---|
| CCC[Si@H]1C[C@]1(C)CC | 70.8 ± 2.1 | 11.3 ± 0.6 |  |
| C=C(C=[SiH2])CC.CCC | 86.0 ± 0.6 | 46.1 ± 0.6 |  |
| CC[C@]1(C)C[SiH2]C[C@H]1C | 94.1 ± 0.6 | -14.0 ± 0.6 |  |
| CC.CC#C[SiH2]CCC | 112.6 ± 0.6 | 25.4 ± 0.6 | loss of ethane |

* * *

Reactions of NCC(F)N(N)Cl

| product | barrier (kcal/mol) | reaction energy (kcal/mol) | kind |
|---|---|---|---|
| Cl.N=NC(F)CN | 20.8 ± 0.5 | -6.4 ± 0.5 | loss of hydrogen chloride |
| F.[NH-]/[N+](Cl)=C\CN | 43.3 ± 0.5 | 33.5 ± 0.5 | loss of hydrogen fluoride |

* * *

Reactions of C[C@H]1C=C[C@@H](CO)C1

| product | barrier (kcal/mol) | reaction energy (kcal/mol) | kind |
|---|---|---|---|
| C=O.CC1CC=CC1 | 48.6 ± 0.3 | 20.5 ± 0.3 | loss of formaldehyde |
| C=C1C=CC(C)C1.O | 71.3 ± 0.3 | 7.2 ± 0.3 | loss of water |
| C[C@@H]1C[C@@H]2CO[C@@H]2C1 | 71.9 ± 0.3 | 8.7 ± 0.3 |  |
| C[C@@H]1C[C@@H]2CO[C@H]1C2 | 77.0 ± 0.3 | -4.7 ± 0.3 |  |
| C=O.CC1C=CCC1 | 92.2 ± 0.3 | 20.5 ± 0.3 | loss of formaldehyde |
| C[C@H]1C=CC[C@@H](O)C1 | 99.2 ± 0.4 | -6.0 ± 0.3 |  |

* * *

Reactions of C#CCP(O)C#CC

| product | barrier (kcal/mol) | reaction energy (kcal/mol) | kind |
|---|---|---|---|
| C=C=C.CC#CP=O | 27.4 ± 0.6 | 22.5 ± 0.6 |  |